Calculated reaction energies (electronic energies, gas phase; relative to separate molecules; products in contact)

**CS.OB(O)C1=CCC1**
1. CSC1(B(O)O)CCC1; reaction energy -29 ± 1 kcal/mol  (addition)


**CCC1=CCC1.CS**
1. CC[C@@H]1CC[C@H]1SC; reaction energy -27 ± 1 kcal/mol  (addition)


**CC(=O)NC1=CCC1.CS**
1. CSC(C)(O)NC1=CCC1; reaction energy 3 ± 1 kcal/mol  (addition)
2. CSC1(NC(C)=O)CCC1; reaction energy -25 ± 1 kcal/mol  (addition)
3. CS[C@@H]1CC[C@H]1NC(C)=O; reaction energy -25 ± 1 kcal/mol  (addition)


**C1=CCC1.CS**
1. CSC1CCC1; reaction energy -28 ± 1 kcal/mol  (addition)
2. C=CCCSC; reaction energy -31 ± 1 kcal/mol


**CS.O=[N+]([O-])C1=CCC1**
1. CS[N+]([O-])(O)C1=CCC1; reaction energy 18 ± 1 kcal/mol  (addition)
2. C[S-].O=[N+](O)C1=CCC1; reaction energy 37 ± 2 kcal/mol  (hydrogen transfer between molecules)


**CS.CSC1=CCC1**
1. CSC1(SC)CCC1; reaction energy -26 ± 1 kcal/mol  (addition)
2. CS[C@@H]1CC[C@H]1SC; reaction energy -25 ± 1 kcal/mol  (addition)
3. C=C(CCSC)SC; reaction energy -29 ± 1 kcal/mol
4. CSC1(CS)CCC1; reaction energy -24 ± 1 kcal/mol  (addition)